Loss of carbon dioxide, calculated (gas phase, no zero-point energy; products apart; machine-learned potential, ±3 kJ/mol)

barrier, reaction energy in kJ/mol
C=CN(C(=C)C)C(=O)O>>C=CN=C(C)C.O=C=O  140  -20
O=C(O)N(c1ccc(Cl)cc1)c1cccs1>>Clc1ccc(/N=C2/CC=CS2)cc1.O=C=O  146  19
CC#CN(OC)C(=O)O>>CC=C=NOC.O=C=O  151  -80
CC(=O)ON(F)C(=O)O>>CC(=O)ONF.O=C=O  154  -67
O=C(O)N(Cl)c1ccc(Cl)cc1>>Cl/N=C1\C=CC(Cl)=CC1.O=C=O  182  51
O=C(O)N(c1ccc(Cl)cc1)C(F)(F)F>>FC(F)(F)/N=C1\C=CC(Cl)=CC1.O=C=O  211  78